Computed barriers for different R in [R]C1CCC1 (electronic energies, gas phase; closed-shell steps only; lowest routes found; machine-learned potential)

R = methyl: CC1CCC1 → C/C=C/CC

| R | barrier (kJ/mol) | reaction energy (kJ/mol) |
|---|---|---|
| mercapto | 313 ± 8 | -18 ± 1 |
| hydroxy | 319 ± 8 | -24 ± 1 |
| methyl | 323 ± 8 | -23 ± 1 |
| chloro | 327 ± 8 | -10 ± 1 |
| amino | 306 ± 8 | -30 ± 1 |